Computed reactions and their energies (gas phase, no zero-point energy; products apart; machine-learned potential, ±0.4 kcal/mol)

CC(=O)[C@@H](O)[C@@H](O)C=O

| product | reaction energy (kcal/mol) |
|---|---|
| C[C@]1(O)OC=C(O)[C@@H]1O | +9.7 |
| CC(=O)[C@@H](O)[C@H]1O[C@@H]1O | +18.5 |
| C[C@@]1(O)O[C@@H](C=O)[C@@H]1O | +17.3 |
| CC(=O)[C@H]1O[C@@H](O)[C@@H]1O | +16.0 |
| C/C(O)=C(\O)C(O)C=O | +10.8 |
| CC=O.O=CC(O)C=O | +24.5 |